[R]CS(=O)(=O)Cl with cyclopentadiene: calculated barriers for 6 substituents R (gas phase, electronic energies; relative to separate molecules; lowest routes found; machine-learned potential, ±0.9 kcal/mol)

R = carbamoyl: C1=CCC=C1.NC(=O)CS(=O)(=O)Cl → NC(=O)CS(=O)(=O)[C@@H]1CC=C[C@H]1Cl

| R | barrier (kcal/mol) | reaction energy (kcal/mol) |
|---|---|---|
| chloro | 45 | -21 |
| hydroxy | 46 | -20 |
| cyclobutyl | 46 | -19 |
| cyanomethyl | 46 | -21 |
| carbamoyl | 48 | -21 |
| vinyl | 49 | -21 |